Lowest calculated barriers found (electronic energies, gas phase; products apart; closed-shell steps only)

product, barrier, reaction energy (kcal/mol)

C/C=C/CC(F)(F)OCCN
C/C=C/C=C(\F)OCCN.F	62 ± 1	+26 ± 1
C/C=C/C(OCCN)C(F)F	131 ± 1	+16 ± 1

C=C1CC[SiH2]C1(F)P
C=C1CC[SiH2]C1=P.F	52 ± 1	+3 ± 1
C[C@@]12CC[SiH2][C@]1(F)P2	54 ± 2	-5 ± 1
FC1=C(CP)CC[SiH2]1	58 ± 1	-6 ± 1
F[C@@]12[SiH2]CC[C@H]1CP2	59 ± 2	+4 ± 1
C=C1CC[SiH]=C1P.F	67 ± 1	+21 ± 1

C/N=C/C(N)O
CNCC(N)=O	40 ± 1	-19 ± 1
C/N=C/C=O.N	41 ± 1	+13 ± 1
CN[C@@H]1O[C@H]1N	43 ± 1	+16 ± 1
C/N=C/C=N.O	59 ± 1	+14 ± 1
CN=C=CN.O	72 ± 1	+31 ± 1
CN/C=C(\N)O	75 ± 1	+5 ± 1
C/N=C/C(N)=O.[H][H]	86 ± 1	+9 ± 1